Computed reactions and their energies (electronic energies, gas phase; products apart; closed-shell steps only; machine-learned potential)

reaction, reaction energy (kcal/mol)
CC(O)(O)C1=CSCCO1>>CC(=O)C1=CSCCO1.O  +4.4 ± 0.7
CC(O)(O)C1=CSCCO1>>C=C(O)C1=CSCCO1.O  +16.1 ± 0.7
CC(O)(O)C1=CSCCO1>>C1=CSCCO1.CC(=O)O  -0.2 ± 0.7
CC1(C)CCC(=O)C1C=S>>CC(C)(/C=C\S)CC=C=O  +24.7 ± 0.7
CC1(C)CCC(=O)C1C=S>>CC(C)=CCC(=O)/C=C\S  +12.5 ± 0.7
CC1(C)CCC(=O)C1C=S>>CC1(C)CCC(=O)C12CS2  -4.7 ± 0.7
CC1(C)CCC(=O)C1C=S>>CC1(C)CCC(=O)/C1=C/S  -4.3 ± 0.7
CC1(C)CCC(=O)C1C=S>>CC1(C)CCC(O)=C1C=S  -6.6 ± 0.7
CC1(C)CCC(=O)C1C=S>>CC1(C)CCC2OSC=C21  +18.2 ± 0.7
C=CC1=C(F)CCC12CC2>>FC12CC=C1C1(CC2)CC1  +18.6 ± 0.7
C=CC1=C(F)CCC12CC2>>C/C=C1\C(F)=CCC12CC2  -2.0 ± 0.7
C=CC1=C(F)CCC12CC2>>C=C[C@@]12[C@H](F)[C@@H]1CC21CC1  +33.5 ± 0.7
C=CC1=C(F)CCC12CC2>>C=CC1=C2CCC1(F)CC2  +49.4 ± 2.1
C=CC1=C(F)CCC12CC2>>C=C[C@@]12[C@@H](F)CC[C@]13C[C@@H]32  +22.7 ± 0.7
C[C@@]12O[C@]1(O)[C@H]2N>>C/C(=C/N)C(=O)O  -89.3 ± 0.5